Calculated reaction energies (electronic energies, gas phase; reactants and products apart; closed-shell steps only; machine-learned potential)

reaction, reaction energy (kJ/mol)
CB1CC(C)CC1(C)C >> CBCC(C)C=C(C)C  95 ± 3
CB1CC(C)CC1(C)C >> C.C=C1CC(C)CB1C  73 ± 3
CC#CCC(C=O)C(C)=O >> CC#CC/C(=C/O)C(C)=O  -16 ± 2
CC#CCC(C=O)C(C)=O >> C/C=C1\CC1(C=O)C(C)=O  8 ± 2
CC#CCC(C=O)C(C)=O >> CC1=C=C[C@H](C=O)[C@H](C)O1  110 ± 2
CC#CCC(C=O)C(C)=O >> CC(=O)[C@H]1C=C=C(C)[C@@H]1O  168 ± 9
CC#CCC(C=O)C(C)=O >> CC1=C=C[C@H](C=O)[C@]1(C)O  180 ± 9
CC#CCC(C=O)C(C)=O >> CC(=O)[C@H]1C=C=C(C)[C@H]1O  171 ± 9
C=C(C)OC(=O)NC >> CC(C)=O.CN=C=O  34 ± 2
C=C(C)OC(=O)NC >> C=C(C)O/C(O)=N\C  88 ± 2
C=C(C)OC(=O)NC >> C=C(C)O.CN=C=O  80 ± 2
C=C(C)OC(=O)NC >> C=C=C.CNC(=O)O  115 ± 2
C=C(C)OC(=O)NC >> CNC(=O)CC(C)=O  -45 ± 2
C=C(C)OC(=O)NC >> C#CC.CNC(=O)O  110 ± 2
C=NC(=O)C(N)C(=O)NCC >> C=NC(=O)/C(N)=C(\O)NCC  17 ± 3
CC[C@H](C=O)C[C@@H]1CO1 >> CCC(C=O)/C=C/CO  -39 ± 2
CC[C@H](C=O)C[C@@H]1CO1 >> CCC(C=O)CC(C)=O  -122 ± 2
CC[C@H](C=O)C[C@@H]1CO1 >> CCC(C=O)CCC=O  -90 ± 2
CC[C@H](C=O)C[C@@H]1CO1 >> CC/C(=C\O)CC1CO1  35 ± 2
CC[C@H](C=O)C[C@@H]1CO1 >> C=O.CC/C=C/C1CO1  126 ± 2
CC(=O)CC(F)C=O >> CC1=C[C@H](F)[C@H](O)O1  0 ± 2
CC(=O)CC(F)C=O >> CC1(O)CC(F)=CO1  32 ± 2
CC(=O)CC(F)C=O >> C=C1C[C@H](F)[C@H](O)O1  17 ± 2
CC(=O)CC(F)C=O >> CC(=O)/C=C/C=O.F  38 ± 2
CC(=O)CC(F)C=O >> C[C@H]1C[C@H](F)C(=O)O1  -66 ± 2
CC(=O)CC(F)C=O >> C=C(O)CC(F)C=O  52 ± 2
CC(=O)CC(F)C=O >> CC(=O)C/C(F)=C\O  30 ± 2
CC(=O)CC(F)C=O >> CC(=O)CC=C=O.F  43 ± 2
C#CC1(N)CN1.CC1CNB1N >> C=C(NB1NC[C@H]1C)[C@]1(N)CN1  -162 ± 4
C#CC(=C)SN.O/C=C\P >> C#C[C@](C)(SN)[C@@H](O)C=P  -73 ± 3
C#CC(=C)SN.O/C=C\P >> C=C(SN)C(=C)C(O)C=P  -132 ± 3
C#CC(=C)SN.O/C=C\P >> C=C(/C=C/C(O)C=P)SN  -138 ± 3
C#CC(=C)SN.O/C=C\P >> NSC1=C=C[C@H](P)[C@H](O)C1  -63 ± 3
C#CC(=C)SN.O/C=C\P >> C=C(SN)C(=C)C(P)C=O  -173 ± 3
C#CC(=C)SN.O/C=C\P >> NSC1=C=C[C@H](O)[C@H](P)C1  -65 ± 3
C[C@]1(CO)CC[C@H]1O >> CCC(C)(C=O)CO  -48 ± 1
C[C@]1(CO)CC[C@H]1O >> CC(CO)CCC=O  -46 ± 1
C[C@]1(CO)CC[C@H]1O >> C=O.C[C@@H]1CC[C@H]1O  94 ± 1
C=CC=C.CC(=O)OO >> C=CC1CO1.CC(=O)O  -189 ± 2
C=CC=C.CC(=O)OO >> C=CC(C)OOC(C)=O  -60 ± 2
C=CC=C.CC(=O)OO >> C/C=C\COOC(C)=O  -52 ± 2
C=CC=C.CC(=O)OO >> C/C=C\CCC(=O)OO  -89 ± 2
C=CC=C.CC(=O)OO >> C=CCCOOC(C)=O  -47 ± 2
C=CC=C.CC(=O)OO >> C=CC(COO)C(C)=O  -3 ± 2
NC1CC(=O)C(=S)N1O >> NC1CC(=O)C(=S)[NH+]1[O-]  147 ± 3
NC1CC(=O)C(=S)N1O >> NC1=[N+](O)C([S-])C(=O)C1  68 ± 3
COC1=CPC1 >> COC12CP1C2  33 ± 2
COC1=CPC1 >> COC1C=PC1  29 ± 2
COC1=CPC1 >> C#CCPOC  38 ± 2